Calculated reactions and barriers (electronic energies, gas phase; products apart)

reactant: CSC(C)(O)C(=[NH:1])[OH:2]
product: CSC(C)(O)C([NH2:1])=[O:2]
bonds: broken O2–H3; formed N1–H3
reaction energy: -16.0 ± 0.6 kcal/mol
barrier: 33.8 ± 0.6 kcal/mol

reactant: C[C:3](O)(C(O)=[NH:4])[S:2][CH3:1]
product: C/[C:3](O)=C(/O)[NH2:4].[CH2:1]=[S:2]
bonds: broken C1–H5, S2–C3; formed N4–H5
reaction energy: 36.4 ± 0.6 kcal/mol
barrier: 44.4 ± 0.6 kcal/mol

reactant: C[C:3](O)(C(O)=[NH:4])[S:2][CH3:1]
product: C/[C:3](O)=C(\O)[NH2:4].[CH2:1]=[S:2]
bonds: broken C1–H5, S2–C3; formed N4–H5
reaction energy: 37.6 ± 0.6 kcal/mol
barrier: 45.1 ± 0.6 kcal/mol

reactant: C[S:1][C:2](C)(C(=N)O)[OH:3]
product: C[C:2](C(=N)O)=[O:3].C[SH:1]
bonds: broken S1–C2, O3–H4; formed S1–H4
reaction energy: 6.8 ± 0.6 kcal/mol
barrier: 50.6 ± 0.6 kcal/mol

reactant: CSC(C)(O)[C:1](=[NH:2])[OH:3]
product: CSC(C)(O)[C:1]#[N:2].[OH2:3]
bonds: broken C1–O3, N2–H4; formed O3–H4
reaction energy: 10.0 ± 0.6 kcal/mol
barrier: 62.4 ± 0.6 kcal/mol

reactant: C[S:1][C:2](O)(C(=N)O)[CH3:3]
product: C[S:1][CH2:3][CH:2](O)C(=N)O
bonds: broken S1–C2, C3–H4; formed S1–C3, C2–H4
reaction energy: 1.1 ± 0.6 kcal/mol
barrier: 88.7 ± 2.1 kcal/mol